Calculated reaction energies (gas phase, electronic energies; products apart; closed-shell steps only; machine-learned potential)

product, reaction energy (kcal/mol)

Start: N=C1CCC(N)(O)O1
N=C(O)CCC(N)=O	-11.8 ± 0.6
N.N=C1CCC(=O)O1	3.0 ± 0.6  (loss of ammonia)
N=C(O)CCC(=N)O	2.1 ± 0.6
N=C1CCC(=N)O1.O	12.3 ± 0.6  (loss of water)

---

Start: COC1C(=O)C=CN1N(C)C
C=NC.COC1N=CCC1=O	1.9 ± 0.8
C=NC.COC1NC=CC1=O	-3.7 ± 0.8

---

Start: C#CO/C=C\CC
C=[C-]/[O+]=C\C=C\C	40.9 ± 2.0  ([1,6] hydrogen shift)
C=C1OC=CC1C	-46.2 ± 0.3
C#CC(=O)CCC	-29.7 ± 0.3

---

Start: C#CC(Cl)(C#C)NC
C#CC(C#C)=NC.Cl	6.9 ± 0.6  (loss of hydrogen chloride)
C#CC1(Cl)[C-]=C[NH+]1C	51.0 ± 0.6  (ring closure (ring of 4))
C#CC1=C(Cl)CCN1	-41.0 ± 0.6

---

Start: C[C@H](C(=S)OCO)[C@@H](C)O
C=O.C[C@H](C(=O)S)[C@@H](C)O	14.2 ± 0.7  (loss of formaldehyde)
C[C@H](C(=O)SCO)[C@@H](C)O	-8.7 ± 0.7  ([1,3] shift of a group)
C/C=C(\S)OCO.CC=O	32.3 ± 0.7  (loss of acetaldehyde)
C[C@H]1O[C@](S)(OCO)[C@H]1C	15.0 ± 0.7
C=O.C[C@H](C(O)=S)[C@@H](C)O	15.6 ± 0.7  (loss of formaldehyde)
C[C@@H]1C(=S)O[C@@H]1C.OCO	20.8 ± 0.7

---

Start: CC1(O)[C@@H](N)[C@@H]1N
C[C@@]1(O)[C-](N)[C@@H]1[NH3+]	64.5 ± 0.6  ([1,3] hydrogen shift)
C=C1[C@@H](N)[C@@H]1N.O	29.1 ± 0.5  (loss of water)
CC1=C(N)C1N.O	30.6 ± 0.5  (loss of water)
C.N[C@@H]1C(=O)[C@H]1N	29.6 ± 0.5  (loss of methane)

---

Start: CNC(=C(N)N)C(C)(C)F
CNC(C(=N)N)=C(C)C.F	4.7 ± 0.7  (loss of hydrogen fluoride)
CN/C(=C(/[NH-])[NH3+])C(C)(C)F	38.1 ± 0.7  ([1,3] hydrogen shift)
C.CN/C(C(=N)N)=C(\C)F	12.3 ± 0.7  (loss of methane)

---

Start: C=C=C1N=CCOC1C
C=CC1=NC=COC1C	-18.9 ± 0.6  ([1,5] hydrogen shift)
C=C=C=NC=C.CC=O	33.1 ± 0.6  (retro-[4+2] cycloaddition)
C=C1C2=NCCOC12C	30.9 ± 0.6
C#CC(=C\C)/N=C\CO	14.5 ± 0.6
C1=NC2=CCCC2OC1	-29.1 ± 0.6